Easiest reactions found, calculated (electronic energies, gas phase; products apart; closed-shell steps only; from a machine-learned potential)

Reactant: CCCSSCNC(C)=O
Product: CCCSSC/N=C(\C)O
Reaction energy: 52 ± 3 kJ/mol
Barrier: 204 ± 3 kJ/mol

Reactant: CCCSSCNC(C)=O
Product: CC(=O)NCS.CCC=S
Reaction energy: 115 ± 3 kJ/mol
Barrier: 305 ± 3 kJ/mol

Reactant: CCCSSCNC(C)=O
Product: C=C=O.CCCSSCN
Reaction energy: 177 ± 3 kJ/mol
Barrier: 330 ± 3 kJ/mol

Reactant: CCCSSCNC(C)=O
Product: C.CCCSSCN=C=O
Reaction energy: 70 ± 3 kJ/mol
Barrier: 370 ± 3 kJ/mol

Reactant: CSSCOC(C)=O
Product: C=O.CSSC(C)=O
Reaction energy: 106 ± 2 kJ/mol
Barrier: 232 ± 2 kJ/mol

Reactant: CSSCOC(C)=O
Product: CC(=O)OC=S.CS
Reaction energy: 102 ± 2 kJ/mol
Barrier: 307 ± 3 kJ/mol

Reactant: CSSCOC(C)=O
Product: C=S.CC(=O)OCS
Reaction energy: 132 ± 2 kJ/mol
Barrier: 313 ± 2 kJ/mol

Reactant: CSSCOC(C)=O
Product: C=C(O)OCSSC
Reaction energy: 116 ± 2 kJ/mol
Barrier: 316 ± 2 kJ/mol

Reactant: CSSCOC(C)=O
Product: C=C=O.CSSCO
Reaction energy: 162 ± 2 kJ/mol
Barrier: 318 ± 2 kJ/mol

Reactant: CSSCOC(C)=O
Product: CSSC=O.C[C]O
Reaction energy: 315 ± 2 kJ/mol
Barrier: 416 ± 2 kJ/mol

Reactant: COCCSSCF
Product: C=CSSCF.CO
Reaction energy: 72 ± 2 kJ/mol
Barrier: 282 ± 2 kJ/mol

Reactant: COCCSSCF
Product: COCC=S.FCS
Reaction energy: 126 ± 2 kJ/mol
Barrier: 310 ± 2 kJ/mol

Reactant: COCCSSCF
Product: COCCSC(F)S
Reaction energy: 31 ± 2 kJ/mol
Barrier: 400 ± 9 kJ/mol